Easiest reactions found, calculated (gas phase, electronic energies; products apart; machine-learned potential, ±0.5 kcal/mol)

reaction, barrier, reaction energy (kcal/mol)
C/C=C(/C)PCO>>C=O.CCC(C)=P  39  19
C/C=C(/C)PCO>>C=P/C(C)=C\C.O  55  7